Calculated reaction energies (gas phase, no zero-point energy; products apart; machine-learned potential, ±0.6 kcal/mol)

product, reaction energy (kcal/mol)

C=CO/C(F)=C\OC
C#C.COCC(=O)F	+4  (loss of acetylene)
C=CC(OC)C(=O)F	-34  ([1,3] shift of a group)
C=[C-]/[O+]=C(/F)COC	+60  ([1,4] hydrogen shift)
C=COC#COC.F	+42  (loss of hydrogen fluoride)

C[C@@]1(CN=O)OCC[C@H]1O
C=NO.CC1=C(O)CCO1	+9
C[C@@]1(/C=N/O)OCC[C@H]1O	-16  ([1,3] hydrogen shift)
C=C[C@@H](O)[C@@](C)(O)CN=O	+8
C[C@H](CN=O)[C@H](O)CC=O	+1
CCOC(C)(C=O)CN=O	+10

CC(C)OC(N)N(C)C
CC(C)O.CN(C)C=N	+8
CC(C)OC=N.CNC	+12  (loss of dimethylamine)
C=CC.CN(C)C(N)O	+18  (loss of propene)